Computed reactions and their energies (electronic energies, gas phase; products apart; machine-learned potential, ±0.4 kcal/mol)

Start: C=C=C1CC1(C)OCC

| product | reaction energy (kcal/mol) |
|---|---|
| C=C(CC#CC)OCC | -22.1 |
| C=C=C1CC1=C.CCO | 27.6 |